Computed reactions, easiest found (electronic energies, gas phase; relative to separate molecules; products apart, ions in contact; closed-shell steps only)

{
  "reactant": "CC1(C)NC1(Br)OS",
  "reactions_kcal_mol": [
    {
      "product": "Br.CC1(C)N=C1OS",
      "barrier": 33.2,
      "reaction_energy": 24.6,
      "error": 0.7,
      "type": "loss of hydrogen bromide"
    },
    {
      "product": "CC(C)=NC(=O)Br.S",
      "barrier": 39.3,
      "reaction_energy": -33.8,
      "error": 2.1,
      "type": "loss of hydrogen sulfide"
    },
    {
      "product": "CC(C)=[NH+]C(=O)Br.[SH-]",
      "barrier": 39.4,
      "reaction_energy": 13.4,
      "error": 2.1
    },
    {
      "product": "CC(C)(NS)C(=O)Br",
      "barrier": 42.7,
      "reaction_energy": -35.8,
      "error": 0.6
    },
    {
      "product": "C=C(C)C(N)(Br)OS",
      "barrier": 58.6,
      "reaction_energy": -12.2,
      "error": 0.6
    },
    {
      "product": "CC1(C)N=C1Br.OS",
      "barrier": 61.5,
      "reaction_energy": 25.2,
      "error": 0.6
    }
  ]
}

{
  "reactant": "C=C1PC1O.N#C/C=N/CO",
  "reactions_kcal_mol": [
    {
      "product": "C[C@]1([C@@H](C#N)/N=C\\O)P[C@@H]1O",
      "barrier": 26.7,
      "reaction_energy": -45.8,
      "error": 0.8,
      "type": "addition"
    },
    {
      "product": "N#CC(CC1=[PH]=C1O)NCO",
      "barrier": 38.2,
      "reaction_energy": -23.8,
      "error": 0.8,
      "type": "addition"
    }
  ]
}

{
  "reactant": "CC1CC(=C=S)CN(C)C1=S",
  "reactions_kcal_mol": [
    {
      "product": "C=[N+]1C/C(=C/[S-])CC(C)C1=S",
      "barrier": 53.9,
      "reaction_energy": 36.9,
      "error": 2.1,
      "type": "[1,5] hydrogen shift"
    },
    {
      "product": "C/N=C/C(=C=S)CC(C)C=S",
      "barrier": 73.5,
      "reaction_energy": 24.8,
      "error": 0.8
    },
    {
      "product": "C[C@H]1C=C(C#[S+])CN(C)[C@@H]1[S-]",
      "barrier": 74.4,
      "reaction_energy": 60.0,
      "error": 2.2,
      "type": "hydrogen shift"
    },
    {
      "product": "CC1=C([S-])[NH+](C)CC(=C=S)C1",
      "barrier": 74.9,
      "reaction_energy": 28.2,
      "error": 0.8,
      "type": "hydrogen shift"
    }
  ]
}

{
  "reactant": "BOC/C(N)=C/OC",
  "reactions_kcal_mol": [
    {
      "product": "CO[C@H]1BOC[C@@H]1N",
      "barrier": 32.4,
      "reaction_energy": -15.7,
      "error": 0.6
    },
    {
      "product": "B=O.C=C(N)COC",
      "barrier": 39.6,
      "reaction_energy": -6.6,
      "error": 0.6
    },
    {
      "product": "BOCC(=N)C(C)O",
      "barrier": 69.7,
      "reaction_energy": -15.1,
      "error": 0.7
    }
  ]
}

{
  "reactant": "C=CC/C(O)=C/C(C)=C/C",
  "reactions_kcal_mol": [
    {
      "product": "C/C=C(\\C)C1CCCC1=O",
      "barrier": 61.4,
      "reaction_energy": -25.4,
      "error": 2.0
    },
    {
      "product": "C/C=C(\\C)C=C=O.C=CC",
      "barrier": 90.8,
      "reaction_energy": 16.8,
      "error": 0.4,
      "type": "loss of propene"
    }
  ]
}

{
  "reactant": "C=C(C)NC(=N)C=O",
  "reactions_kcal_mol": [
    {
      "product": "C#CC.N=C(N)C=O",
      "barrier": 65.4,
      "reaction_energy": 34.9,
      "error": 0.6
    }
  ]
}

{
  "reactant": "C[C@]1(F)N=CC[C@H]1F",
  "reactions_kcal_mol": [
    {
      "product": "CC1=NC=CC1F.F",
      "barrier": 55.9,
      "reaction_energy": 17.2,
      "error": 0.6,
      "type": "loss of hydrogen fluoride"
    },
    {
      "product": "C.FC1=NC=CC1F",
      "barrier": 82.2,
      "reaction_energy": 27.6,
      "error": 0.6,
      "type": "loss of methane"
    }
  ]
}

{
  "reactant": "CC1(C)NOC1=O",
  "reactions_kcal_mol": [
    {
      "product": "CC(C)=N.O=C=O",
      "barrier": 32.7,
      "reaction_energy": -52.0,
      "error": 0.6,
      "type": "retro-[2+2] cycloaddition"
    },
    {
      "product": "CC1(C)N2OC21O",
      "barrier": 90.5,
      "reaction_energy": 42.0,
      "error": 0.6
    }
  ]
}